Loss of carbon monoxide, calculated (electronic energies, gas phase; products apart; closed-shell steps only; ±0.5 kcal/mol)

(reaction energy; kcal/mol)
- O=C1O[C@H]2O[C@@]12Cl → O=CC(=O)Cl.[C-]#[O+]: -35.2
- CC(=C=O)C1(Cl)CC1 → CC1=C(Cl)CC1.[C-]#[O+]: -2.7
- CCC1(O)CCCCC1=O → CCCCC(=O)CC.[C-]#[O+]: +10.7
- CC(C)=C(Br)N(C=O)CN → CC(C)=C(Br)NCN.[C-]#[O+]: +14.3